Hydrogen transfer between molecules: 6 computed examples (gas phase, no zero-point energy; relative to the pair in contact; products in contact; ±0.6 kcal/mol)

(barrier, reaction energy; kcal/mol)
C[Si](C)(C)CO.[CH2-]C#N → CC#N.C[Si](C)(C)C[O-]: 3.8, 2.1
OCc1ccco1.[CH2-]C#N → CC#N.[O-]Cc1ccco1: 4.8, 1.9
CCCO.[CH2-]C#N → CC#N.CCC[O-]: 5.4, 3.8
CC(=O)OCO.[CH2-]C#N → C=C([O-])OCO.CC#N: 5.7, -13.9
CS(=O)(=O)CO.[CH2-]C#N → CC#N.CS(=O)([O-])=CO: 12.4, 3.1
OCCO.[CH2-]C#N → CC#N.O[CH-]CO: 39.6, 36.5